Easiest reactions found, calculated (gas phase, electronic energies; reactants and products apart; closed-shell steps only; machine-learned potential)

**CCC[SiH2]C(O)CN**
- CCC[Si@H]1O[C@H]1CN.[H][H]: Ea = 62 ± 1 kcal/mol, energy change 18 ± 1 kcal/mol
- C=C(O)[SiH2]CCC.N: Ea = 66 ± 1 kcal/mol, energy change 7 ± 1 kcal/mol
- CCC[SiH2]/C=C/N.O: Ea = 67 ± 1 kcal/mol, energy change -1 ± 1 kcal/mol
- CCC/[SiH]=C/CN.O: Ea = 72 ± 1 kcal/mol, energy change 27 ± 1 kcal/mol
- CCC[SiH2]C=O.CN: Ea = 98 ± 1 kcal/mol, energy change 19 ± 1 kcal/mol

---

**CC(C)[SiH2]Cl.O=[O+][O-]**
- CC(C)[SiH](Cl)OOO: Ea = 16 ± 1 kcal/mol, energy change -80 ± 1 kcal/mol
- CC(C)(OOO)[SiH2]Cl: Ea = 21 ± 2 kcal/mol, energy change -46 ± 1 kcal/mol
- CC(C)[SiH2]OOOCl: Ea = 36 ± 1 kcal/mol, energy change 0 ± 1 kcal/mol

---

**CC(C)ON1CC1**
- C/C=N/OC(C)C: Ea = 52 ± 2 kcal/mol, energy change -26 ± 1 kcal/mol
- C=CNOC(C)C: Ea = 55 ± 1 kcal/mol, energy change -12 ± 1 kcal/mol
- C=CC.ON1CC1: Ea = 69 ± 1 kcal/mol, energy change 21 ± 1 kcal/mol

---

**C=C1[C@H](N)[C@H]1O.CO/C=C/[SiH3]**
- CO[C@@H](C[SiH3])CC1=C(N)[C@H]1O: Ea = 41 ± 1 kcal/mol, energy change -23 ± 1 kcal/mol
- CO[C@H](C[SiH3])CC1=C(O)[C@H]1N: Ea = 48 ± 1 kcal/mol, energy change -16 ± 1 kcal/mol
- COC[C@H]([SiH3])CC1=C(O)[C@H]1N: Ea = 52 ± 1 kcal/mol, energy change -9 ± 1 kcal/mol